Addition, calculated (electronic energies, gas phase; relative to separate molecules; closed-shell steps only; ±0.8 kcal/mol)

barrier, reaction energy in kcal/mol
- BrC1=NCNC1.Nc1[nH]ncc1O → N[C@]1([C@]2(Br)CNCN2)NN=CC1=O: 17.4, -10.9
- C=CO/N=C/O.CCPO → CCPOC(C)O/N=C/O: 40.3, -22.9
- CCC(=N)NN.CCCC=O → CCCC(O)N(N)C(=N)CC: 40.6, -12.4
- ClC1=COPC1.O=C[SiH]1NN1 → ClC1=CPOC1OC[SiH]1NN1: 34.4, -17.2
- CC/N=C(/N)S.S=C1CSCO1 → CCN(SC1CSCO1)C(=N)S: 42.4, 0.6
- C=CC/C=C\O.CN/C=C/CS → C=CCC[C@H](O)[C@@H](/C=C/S)NC: 37.2, -19.3